Calculated relative energies of isomers, kcal/mol (gas phase, electronic energies; best shapes found; machine-learned potential, ±0.6 kcal/mol)

SC1CCCO1 < OCCC1CS1 < OCC/C=C/S < OCCCC=S < SCC1CCO1
0.0, 7.3, 10.4, 10.8, 18.8

---

C=C(O)/C(S)=N/C < C=C(O)/C(S)=N\C < C=C/C(S)=[N+](/C)[O-] < C=C=C(S)N(C)O < C=C=C([S-])[NH+](C)O
0.0, 4.1, 37.3, 58.4, 67.3

---

C/N=C(/C)COC=N < C/N=C(\C)COC=N < CN/C(C)=C\OC=N < CC1=COCNN1C < C=NN(C)C(C)C=O < CN1N[C@@H]2OC[C@@]21C < CC1=CO[CH-][NH2+]N1C
0.0, 0.1, 0.6, 18.3, 18.6, 43.8, 82.0

---

N[C@@H]1NCC[C@@H]1F < N[C@@H]1NCC[C@H]1F < N=CC(F)CCN < N/C=C(/F)CCN
0.0, 1.9, 10.0, 11.7

---

C[C@@H]1N[C@H](C=O)ON=C1Cl < C[C@@H]1N=C[C@H]2ON[C@]1(Cl)O2 < C[C@@H]1N=C[C@@H]2O[C@@]1(Cl)N2O < C[C@@H]1NC=CO[C@@]1(Cl)N=O < C=CC(Cl)(N=O)OCC=N < C[C@@H]1N[C]CO[C@@]1(Cl)N=O
0.0, 1.1, 15.0, 15.7, 35.8, 47.2

---

CCC(=S)S/C=C/S < S/C=C/SC1(S)CC1 < [S-]C1([SH+]/C=C/S)CC1
0.0, 18.3, 60.7